Lowest calculated barriers found (gas phase, electronic energies; reactants and products apart; closed-shell steps only)

CC(F)C1CC1.O=C1CC1(O)O

| product | reaction energy (kJ/mol) | barrier (kJ/mol) | kind |
|---|---|---|---|
| C[C@@H](F)[C@H]1C[C@](O)(CC(=O)O)C1 | -323 ± 4 | 198 ± 4 |  |

---

C=C=C1C[C@@](Cl)(C#N)[C@]1(C)F

| product | reaction energy (kJ/mol) | barrier (kJ/mol) | kind |
|---|---|---|---|
| C=C(F)C(Cl)(C#N)CC#CC | -5 ± 3 | 214 ± 3 |  |
| C=C=C(CC(Cl)=C=N)C(=C)F | 93 ± 3 | 235 ± 3 |  |
| C=C=C1CC(Cl)(C#N)C1=C.F | 63 ± 3 | 264 ± 3 | loss of hydrogen fluoride |
| C#CC1=C(C)C(Cl)(C#N)C1.F | 48 ± 3 | 293 ± 4 | loss of hydrogen fluoride |

---

C=C/C(CO)=C(\C)O

| product | reaction energy (kJ/mol) | barrier (kJ/mol) | kind |
|---|---|---|---|
| C=CC(=C)C(C)=O.O | 19 ± 1 | 128 ± 2 | loss of water |

---

CC1(C)C2NN21.CCN=C=CF

| product | reaction energy (kJ/mol) | barrier (kJ/mol) | kind |
|---|---|---|---|
| CC[N-]/C(=C/F)C(C)(C)C1N=[NH+]1 | -43 ± 9 | 161 ± 9 |  |

---

CB1C[C@@H](Br)[C@]1(O)CBr

| product | reaction energy (kJ/mol) | barrier (kJ/mol) | kind |
|---|---|---|---|
| C[B-]1(C(=[OH+])CBr)CC1Br | 52 ± 3 | 75 ± 3 | [1,2] shift of a group |
| CBCC(Br)/C(O)=C/Br | 11 ± 3 | 157 ± 3 |  |
| C=C(Br)C(O)(BC)CBr | 39 ± 3 | 198 ± 3 |  |
| O[C@@]1(CBr)CBC[C@H]1Br | -55 ± 3 | 236 ± 3 |  |
| CB1CC(Br)C1=O.CBr | 93 ± 3 | 415 ± 3 | loss of bromomethane |

---

C[C@@H]1C[C@](C)(S)CN(C)O1

| product | reaction energy (kJ/mol) | barrier (kJ/mol) | kind |
|---|---|---|---|
| C/N=C/[C@@](C)(S)C[C@@H](C)O | -88 ± 3 | 252 ± 9 |  |
| C=NC[C@@](C)(S)C[C@@H](C)O | -71 ± 3 | 259 ± 3 |  |
| C=C1CC(C)ON(C)C1.S | 95 ± 3 | 310 ± 3 | loss of hydrogen sulfide |
| CC(=S)CC(C)ON(C)C | 75 ± 3 | 356 ± 3 |  |
| CC(=S)CN(C)OC(C)C | 81 ± 3 | 362 ± 3 |  |
| C/C=C/C(C)(S)CN(C)O | 75 ± 3 | 370 ± 3 |  |
| C.CC1CC(=S)CN(C)O1 | 80 ± 3 | 390 ± 9 | loss of methane |